Computed reactions, easiest found (gas phase, no zero-point energy; products apart; machine-learned potential)

Start: CN1C=C=CCC1CO
* CN1[C@@H]2CC=C[C@H]1OC2, barrier 36.4 ± 0.7 kcal/mol; ΔE -44.6 ± 0.7 kcal/mol
* C#CC=C.C/N=C\CO, barrier 41.4 ± 0.6 kcal/mol; ΔE 16.9 ± 0.6 kcal/mol  (retro-[4+2] cycloaddition)
* C#C/C=N/C.C=CCO, barrier 46.2 ± 0.6 kcal/mol; ΔE 15.7 ± 0.6 kcal/mol  (retro-[4+2] cycloaddition)
* CN1C=C2CCC1CO2, barrier 56.8 ± 2.1 kcal/mol; ΔE 4.8 ± 0.6 kcal/mol
* C=C1CC=C=CN1C.O, barrier 71.6 ± 0.6 kcal/mol; ΔE 6.1 ± 0.6 kcal/mol  (loss of water)
* C=O.CN1C=C=CCC1, barrier 85.6 ± 0.6 kcal/mol; ΔE 20.4 ± 0.6 kcal/mol  (loss of formaldehyde)
Start: C=C[C@@H](OCBr)[C@@H](C)CO
* C/C=C/C(C)CO.O=CBr, barrier 43.9 ± 0.7 kcal/mol; ΔE 1.6 ± 0.7 kcal/mol
* C[C@H]1CO[C@H](C)[C@H]1OCBr, barrier 59.9 ± 0.7 kcal/mol; ΔE -11.9 ± 0.7 kcal/mol
* C/C=C/OCBr.C=CCO, barrier 66.7 ± 0.7 kcal/mol; ΔE 26.8 ± 0.7 kcal/mol
* C[C@H]1COCC[C@H]1OCBr, barrier 69.8 ± 0.7 kcal/mol; ΔE -12.6 ± 0.7 kcal/mol
* C=CC(OCBr)C(=C)C.O, barrier 77.4 ± 0.7 kcal/mol; ΔE 11.3 ± 0.7 kcal/mol  (loss of water)
* C=CC(CC)OCBr.C=O, barrier 93.4 ± 0.7 kcal/mol; ΔE 19.0 ± 0.7 kcal/mol  (loss of formaldehyde)
* C[C@H]1[C@H](O)CC[C@H]1OCBr, barrier 110.8 ± 0.7 kcal/mol; ΔE -18.1 ± 0.7 kcal/mol
Start: CC(C)C1(OF)CN1C
* C=NC.CC(C)C(=O)F, barrier 12.1 ± 0.6 kcal/mol; ΔE -90.4 ± 0.6 kcal/mol
* CC(C)C(=O)N(C)CF, barrier 12.5 ± 0.7 kcal/mol; ΔE -111.3 ± 0.7 kcal/mol